Computed reactions and their energies (gas phase, electronic energies; reactants and products apart; closed-shell steps only; ±0.7 kcal/mol)

reactant: O=C1CONCC12S[CH2:1]C2=[O:2]
product: O=C1CONCC12S[CH:1]=C2[OH:2]
bonds: broken C1–H3; formed O2–H3
reaction energy: 14.7 kcal/mol

reactant: O=C1CSC12C[NH:2]O[CH2:1]C2=O
product: O=C1CSC12C[NH2+:2]O[CH:1]=C2[O-]
bonds: broken C1–H3; formed N2–H3
reaction energy: 46.2 kcal/mol

reactant: O=C1CSC12C[NH:3][O:2][CH2:1]C2=O
product: O=C1CSC1(C[NH2:3])C(=O)[CH:1]=[O:2]
bonds: broken C1–H4, O2–N3; formed N3–H4
reaction energy: -30.1 kcal/mol

reactant: O=C1CON[CH2:1][C:2]12SC[C:3]2=O
product: O=C1CON[CH:1]=[C:2]1SC[CH:3]=O
bonds: broken C1–H4, C2–C3; formed C3–H4
reaction energy: 1.8 kcal/mol

reactant: O=C1CS[C:3]12[C:1](=O)CON[CH2:2]2
product: O=C1CS/[C:3]1=[CH:2]\NOC[CH:1]=O
bonds: broken C1–C3, C2–H4; formed C1–H4
reaction energy: 19.9 kcal/mol

---

reactant: CCB(NN)[C:1]1(C)[CH2:2][CH2:3]1
product: CCB(NN)/[C:1](C)=[CH:3]\[CH3:2]
bonds: broken C1–C2, C3–H4; formed C2–H4
reaction energy: -7.9 kcal/mol

reactant: CCB(NN)[C:1]1(C)[CH2:2][CH2:3]1
product: CCB(NN)[CH:1](C)[CH:2]=[CH2:3]
bonds: broken C1–C3, C2–H4; formed C1–H4
reaction energy: -4.9 kcal/mol

reactant: CCB(NN)[C:1]1([CH3:2])C[CH2:3]1
product: CCB(NN)[C:1](C[CH3:3])=[CH2:2]
bonds: broken C1–C3, C2–H4; formed C3–H4
reaction energy: -7.7 kcal/mol

---

reactant: C[C@H]1/C(=[CH:1]/C)N(C)[C@@H]1[SH:2]
product: C[C@H]1C([CH2:1]C)=[N+](C)[C@@H]1[S-:2]
bonds: broken S2–H3; formed C1–H3
reaction energy: 11.5 kcal/mol

reactant: C/C=C1\N(C)[C@H:2]([SH:3])[C@H:1]1C
product: C/C=C(\N(C)[CH:2]=[S:3])[CH2:1]C
bonds: broken C1–C2, S3–H4; formed C1–H4
reaction energy: -17.1 kcal/mol

reactant: C/C=[C:1]1/[C@H](C)[C@@H](S)[N:2]1[CH3:3]
product: C/C=[CH:1]/[C@H](C)[C@@H](S)[N:2]=[CH2:3]
bonds: broken C1–N2, C3–H4; formed C1–H4
reaction energy: -1.9 kcal/mol

---

reactant: C/[C:2](C=O)=N/C=[CH2:1]
product: C[C:2]1(C=O)N=C[CH2:1]1
bonds: formed C1–C2
reaction energy: 4.3 kcal/mol

reactant: C/C(=N/C=[CH2:1])[CH:2]=O
product: CC(/N=C\[CH3:1])=[C:2]=O
bonds: broken C2–H3; formed C1–H3
reaction energy: 2.9 kcal/mol

reactant: C=[CH:1]/N=C(/C)C=[O:2]
product: C=[C:1]=N/C(C)=C\[OH:2]
bonds: broken C1–H3; formed O2–H3
reaction energy: 6.9 kcal/mol

reactant: C/[C:2](=N/C=[CH2:1])[CH:3]=[O:4]
product: C[C@@:2]12N=C[CH2:1][C@@H:3]1[O:4]2
bonds: formed C1–C3, C2–O4
reaction energy: -2.5 kcal/mol

---

reactant: BrCC[CH2:3]CBr.CC[BH:2][CH3:1]
product: CC[BH:2][CH:3](CBr)CCBr.[CH4:1]
bonds: broken C1–B2, C3–H4; formed C1–H4, B2–C3
reaction energy: -1.9 kcal/mol

reactant: BrCC[CH2:3]CBr.C[BH:1][CH2:2]C
product: C[BH:1][CH:3](CBr)CCBr.C[CH3:2]
bonds: broken B1–C2, C3–H4; formed B1–C3, C2–H4
reaction energy: 1.3 kcal/mol

reactant: BrCCC[CH2:3][Br:4].CC[BH:2][CH3:1]
product: CC[BH:2][CH:3](CCCBr)[CH3:1].[BrH:4]
bonds: broken C1–B2, C3–Br4, C3–H5; formed C1–C3, B2–C3, Br4–H5
reaction energy: 2.1 kcal/mol

---

reactant: COC[C:3](C)(C(F)=[S:4])[O:2][CH2:1]C
product: COC/[C:3](C)=C(\F)[SH:4].C[CH:1]=[O:2]
bonds: broken C1–H5, O2–C3; formed S4–H5
reaction energy: 12.4 kcal/mol

reactant: CC[O:1][C:2](COC)(C(F)=S)[CH3:3]
product: CC[OH:1].COC[C:2](C(F)=S)=[CH2:3]
bonds: broken O1–C2, C3–H4; formed O1–H4
reaction energy: 14.9 kcal/mol

reactant: COCC(C)(C(F)=S)[O:3][CH2:2][CH3:1]
product: COCC(C)(C(F)=S)[OH:3].[CH2:1]=[CH2:2]
bonds: broken C1–H4, C2–O3; formed O3–H4
reaction energy: 14.5 kcal/mol

reactant: CCO[C:1](C)([CH2:2][O:3]C)[C:4](F)=S
product: CCO[C:1](C)([CH2:2][C:4](F)=S)[O:3]C
bonds: broken C1–C4, C2–O3; formed C1–O3, C2–C4
reaction energy: -10.3 kcal/mol